Calculated reactions (gas phase, no zero-point energy; products apart; ±0.7 kcal/mol)

Br[C@H]1OCCC[C@H]1[O:3][CH2:2][SH:1] → Br[C@H]1OCCC[C@H]1[OH:3].[S:1]=[CH2:2] (fragmentation): broken S1–H4, C2–O3; formed O3–H4; barrier 41.7 kcal/mol; ΔE 16.0 kcal/mol

SC[O:1][C@H:2]1[C@@H](Br)OCC[CH2:3]1 → BrC1OCC[CH:3]=[CH:2]1.SC[OH:1] (fragmentation): broken O1–C2, C3–H4; formed O1–H4; barrier 73.1 kcal/mol; ΔE 14.8 kcal/mol

SCO[C@@H]1C[CH2:1][CH2:2][O:3][C@@H]1Br → SCO[C@H](C[CH:1]=[CH2:2])[C@@H](Br)[OH:3] (rearrangement): broken C1–H4, C2–O3; formed O3–H4; barrier 83.5 kcal/mol; ΔE 11.2 kcal/mol

SCO[C@@H]1CCCO[C@@H:1]1[Br:2] → SCOC1CCCO[C:1]1.[BrH:2] (loss of hydrogen bromide): broken C1–Br2, C1–H3; formed Br2–H3; barrier 89.4 kcal/mol; ΔE 71.6 kcal/mol